Calculated reactions, lowest barriers found (gas phase, electronic energies; products apart; closed-shell steps only; from a machine-learned potential)

product, reaction energy, barrier (kcal/mol)

Reactions of C/C=C/C#CC(=O)C1(C)CS1
C/C=C/C#CC(=O)/C(C)=C\S	0.5 ± 0.8	56.5 ± 2.2
C/C=C/C#CC(=O)C(C)C=S	5.9 ± 0.8	60.3 ± 0.8
C=C(CS)C(=O)C#C/C=C/C	4.8 ± 0.8	60.6 ± 2.1
CC=C=C=C=C(O)C1(C)CS1	28.1 ± 0.8	65.5 ± 0.8
C/C=C/C=C=C=O.C=C1CS1	38.8 ± 0.8	65.6 ± 0.8
C/C=C/C=C=C=O.CC1=CS1	58.4 ± 0.8	72.3 ± 0.8
C[C@H]1C2=C=C([C@]3(C)CS3)O[C@@H]21	69.3 ± 0.8	101.9 ± 0.8

* * *

Reactions of C[C@]1(ON)CC[C@@H]1Cl
CC(=O)CCC(N)Cl	-56.3 ± 0.6	57.0 ± 2.1
CC(=O)C(Cl)CCN	-46.5 ± 0.6	59.6 ± 2.1